[1,3] shift of a group: 23 computed examples (electronic energies, gas phase; closed-shell steps only)

(barrier, reaction energy; kcal/mol)
OC/C=C/C(F)(F)F>>C=CC(O)C(F)(F)F  72.7 ± 0.6  -0.7 ± 0.6
C=NC(C)(F)OC>>COC/N=C(\C)F  65.1 ± 0.5  3.1 ± 0.5
CO/C=C/CO>>CC(C=O)CO  77.7 ± 0.2  -20.1 ± 0.2
NC(=S)OC(Cl)=C=O>>NC(=O)SC(Cl)=C=O  47.8 ± 2.1  -23.1 ± 0.6
C=NB(CC=S)OC>>C=CSB(N=C)OC  25.8 ± 0.6  -10.1 ± 0.6
CC1=C(O)N(C)N1F>>CC1=NN(C)C1(O)F  21.4 ± 0.6  -54.7 ± 0.6
O=C(O)CB(O)O>>C=C(O)OB(O)O  34.8 ± 0.5  3.0 ± 0.5
CCC1=CN1F>>CCC1=NC1F  9.9 ± 0.4  -59.6 ± 0.4
OC/C=C/CF>>C=CC(F)CO  64.5 ± 0.5  -2.9 ± 0.4
CS(=O)(=O)CC(=O)O>>C=S(C)(=O)OC(=O)O  67.8 ± 0.6  44.6 ± 0.6
O=C=C1BC1Cl>>O=C(Cl)C1=CB1  34.0 ± 0.4  -12.2 ± 0.4
N/C=C\CO>>C=CC(N)O  62.6 ± 0.4  -0.1 ± 0.4
C=C1OBCCC1C>>CC1CCBCC1=O  35.7 ± 0.6  19.1 ± 0.6
C=CC(Br)C(=O)CF>>C=C/C=C(/CF)OBr  48.2 ± 2.1  40.1 ± 0.6
C#CC1=CCC2=C1C(=O)N2C>>C#CC1=CCC2=NC(=O)C12C  69.2 ± 2.1  -15.1 ± 0.8
C[C@@H]1C=CC(C)(C)[C@@H]1C>>CC(C)=C[C@H]1[C@H](C)[C@@H]1C  76.2 ± 2.0  21.7 ± 0.4
N#CC(Br)(C#CS)CCBr>>N#CC(=C=C(S)Br)CCBr  40.2 ± 2.1  -5.8 ± 0.7
CC(CCNO)N=C=O>>CC(=O)/N=C/CCNO  90.9 ± 0.6  10.9 ± 0.6
OC/C=C\F>>C=CC(O)F  70.0 ± 0.5  -9.3 ± 0.3
CN(S)C(=O)Br>>C/N=C(\Br)OS  48.8 ± 0.5  23.1 ± 0.4
CC1=C(Cl)C1(C)C>>CC1=C(C)C1(C)Cl  84.8 ± 0.5  -10.4 ± 0.5
C=C(N)OC(=O)F>>NC(=O)CC(=O)F  35.4 ± 0.5  -25.9 ± 0.5
CN(C)/C=C/CO>>C=CC(O)N(C)C  54.0 ± 0.5  0.6 ± 0.5